Calculated reaction energies (gas phase, electronic energies; products apart; ±0.7 kcal/mol)

{
  "reactant": "C=C(F)O[C@@]1(Cl)C[C@@H](C)S1",
  "reactions_kcal_mol": [
    {
      "product": "CC(=O)F.CC1C=C(Cl)S1",
      "reaction_energy": -9.2
    },
    {
      "product": "C=CCC(S)(Cl)OC(=C)F",
      "reaction_energy": 7.6
    },
    {
      "product": "CC(CC(=O)F)CC(=S)Cl",
      "reaction_energy": -35.7
    }
  ]
}